Loss of methanethiol, calculated barrier and reaction energy (electronic energies, gas phase; products apart; closed-shell steps only; machine-learned potential)

barrier, reaction energy in kcal/mol
C=CCC(S)(SC)C(O)O>>C=CCC(=S)C(O)O.CS  33.5 ± 0.7  +21.7 ± 0.7
CSN1[C@H](N)[C@]1(C)N>>CC(=N)/N=C\N.CS  41.3 ± 0.6  -20.5 ± 0.6
CC/C(O)=C(\O)SC>>CCC(O)=C=O.CS  53.3 ± 0.6  +31.0 ± 0.6
OC1(CS)C(=S)CC=C1F>>CS.OC1=C(F)C=CC1=S  55.9 ± 0.7  +22.3 ± 0.7
CCCN(C)SC>>C=NCCC.CS  63.4 ± 2.1  +10.4 ± 0.5
CS[C@H]1N[C@]1(O)S>>CS.OC1(S)C=N1  63.5 ± 0.5  +31.1 ± 0.5
CC[C@]1(CS)COC[C@@H]1C>>C/C=C1\COCC1C.CS  110.8 ± 0.7  +21.8 ± 0.7